Addition, calculated (gas phase, electronic energies; relative to separate molecules; closed-shell steps only; from a machine-learned potential)

(barrier, reaction energy; kcal/mol)
O=S(=O)(Cl)CCl.Oc1ccccc1>>O=S(=O)(Cl)C(Cl)C1(O)C=CCC=C1  58 ± 1  13 ± 1
Br.O=S(=O)(Cl)CB(O)O>>O=S(=O)(Cl)C[B-](O)([OH2+])Br  27 ± 1  4 ± 1
C=CCS(=O)(=O)Cl.C=CO>>CC(CC=O)CS(=O)(=O)Cl  32 ± 1  -33 ± 1
C=C=CC(=N)Cl.O=C(Br)C1CO1>>C=C(/C=C(\N)Cl)C1(C(=O)Br)CO1  53 ± 1  -35 ± 1
C=CCS(=O)(=O)Cl.C=CO>>C=CCS(=O)(O)(Cl)OC=C  43 ± 1  39 ± 1
C=P.CS(=O)CS(=O)(=O)Cl>>CPOS(=O)(Cl)=CS(C)=O  36 ± 1  5 ± 1
O=S(=O)(Cl)COc1ccccc1.[N-]=[N+]=N>>[N-]=[N+]=NS(=O)(O)(Cl)COc1ccccc1  43 ± 1  35 ± 1
Br.O=S(=O)(Cl)Cc1cccs1>>O=S(=O)(Cl)C[C@H]1SC=C[C@@H]1Br  36 ± 1  2 ± 1
NCCS(=O)(=O)Cl.NN>>NCCS(=O)(O)(Cl)NN  44 ± 1  35 ± 1
F.O=S(=O)(Cl)CO>>O=S(O)(F)(Cl)CO  30 ± 1  28 ± 1
CC(C)(C)CS(=O)(=O)Cl.N>>CC(C)(C)CS(N)(=O)(O)Cl  51 ± 1  41 ± 1
C=C(C)CS(=O)(=O)Cl.NN>>CC(C)(CS(=O)(=O)Cl)NN  49 ± 1  -22 ± 1
C=P.O=S(=O)(Cl)Cc1ccc(F)cc1>>CPC1C=C(F)C=C/C1=C/S(=O)(=O)Cl  27 ± 1  2 ± 1
C=CC(=C)OC.N#CCCS(=O)(=O)Cl>>C=CC(C)(N=C=CCS(=O)(=O)Cl)OC  36 ± 1  6 ± 1
O.O=S(=O)(Cl)CF>>O=S(O)(O)(Cl)CF  49 ± 1  38 ± 1
CC(C)CS(=O)(=O)Cl.O=[O+][O-]>>CC(C)C(OOO)S(=O)(=O)Cl  30 ± 2  -40 ± 1
CCO.O=S(=O)(Cl)CBr>>CCOS(=O)(O)(Cl)CBr  47 ± 1  35 ± 1
CN.COc1ccc(CS(=O)(=O)Cl)cc1>>CNC1CC(OC)=CC=C1CS(=O)(=O)Cl  58 ± 1  12 ± 1
C=CO.O=S(=O)(Cl)CC1CO1>>O=CCS(=O)(O)(Cl)CC1CO1  40 ± 1  31 ± 1
C=CCS(=O)(=O)Cl.O=[O+][O-]>>C=C(CS(=O)(=O)Cl)OOO  34 ± 2  -45 ± 1
O=C(Br)C1CO1.OC=C=C=CP>>O=C(Br)[C@]1([C@@H](O)C#CCP)CO1  58 ± 1  -30 ± 1
CNC.O=S(=O)(Cl)COC(F)(F)F>>CN(C)S(=O)(O)(Cl)COC(F)(F)F  46 ± 1  35 ± 1
C=COC.O=S(=O)(Cl)C[SiH3]>>C=COCS(=O)(O)(Cl)C[SiH3]  91 ± 1  36 ± 1
NO.O=S(=O)(Cl)CF>>NOS(=O)(O)(Cl)CF  40 ± 1  32 ± 1